Computed reactions, easiest found (electronic energies, gas phase; products apart; closed-shell steps only)

CC1C=CO/C1=N\O
- CC(C#[N+][O-])/C=C\O: barrier 55.9 ± 0.6 kcal/mol, reaction energy 22.5 ± 0.6 kcal/mol
- CC(=C/C=O)/C=N/O: barrier 68.4 ± 0.6 kcal/mol, reaction energy 1.0 ± 0.6 kcal/mol
- CC(/C=N\O)=C/C=O: barrier 81.2 ± 0.6 kcal/mol, reaction energy 5.4 ± 0.6 kcal/mol
- CC(=C=NO)CC=O: barrier 83.7 ± 0.6 kcal/mol, reaction energy 21.7 ± 0.6 kcal/mol

C=C(C)C(=C\C)/C(C)=C/C
- C=CC(=C(C)C)/C(C)=C/C: barrier 40.5 ± 0.5 kcal/mol, reaction energy 0.6 ± 0.4 kcal/mol

CC(C)=C=CC1SS1
- CC(C)=C=CC=S=S: barrier 30.8 ± 2.1 kcal/mol, reaction energy 1.2 ± 0.6 kcal/mol
- CC(C)=C=CSC=S: barrier 54.8 ± 2.2 kcal/mol, reaction energy 3.9 ± 0.6 kcal/mol
- CC(C)=C=CC(=S)S: barrier 55.3 ± 2.1 kcal/mol, reaction energy -5.2 ± 0.6 kcal/mol

C1C[C@H]2CO[C@@H](C1)N2
- OCC1CCCC=N1: barrier 56.3 ± 0.6 kcal/mol, reaction energy 4.0 ± 0.6 kcal/mol
- NC1CCC=CCO1: barrier 76.5 ± 0.6 kcal/mol, reaction energy 13.6 ± 0.6 kcal/mol
- [CH-]1O[C@H]2CCC[C@@H]1[NH2+]2: barrier 85.1 ± 0.6 kcal/mol, reaction energy 79.8 ± 0.6 kcal/mol
- CCCC1N=CCO1: barrier 87.6 ± 2.1 kcal/mol, reaction energy 10.1 ± 0.6 kcal/mol
- CCCC1COC=N1: barrier 96.2 ± 0.6 kcal/mol, reaction energy 4.1 ± 0.6 kcal/mol
- COC1CCCC=N1: barrier 104.3 ± 0.6 kcal/mol, reaction energy 13.9 ± 0.6 kcal/mol

OCC/C=C1\OSCO[SiH2]1
- O=C(CCCO)[SiH2]OC=S: barrier 42.1 ± 0.8 kcal/mol, reaction energy -19.8 ± 0.7 kcal/mol
- O=C(/C=C/CO)[SiH2]OCS: barrier 48.1 ± 2.1 kcal/mol, reaction energy -5.2 ± 0.7 kcal/mol
- C=CC1OSCO[SiH2]1.C=O: barrier 50.6 ± 0.7 kcal/mol, reaction energy 24.2 ± 0.7 kcal/mol
- C=C/C=C1\OSCO[SiH2]1.O: barrier 67.0 ± 0.7 kcal/mol, reaction energy 9.2 ± 0.7 kcal/mol
- C1COC2(C1)OSCO[SiH2]2: barrier 69.4 ± 0.7 kcal/mol, reaction energy -13.2 ± 0.7 kcal/mol
- C1C[C@H]([C@H]2OSCO[SiH2]2)O1: barrier 72.7 ± 0.7 kcal/mol, reaction energy 12.5 ± 0.7 kcal/mol

C=CSC(C)(C)N=C
- CC(C)=NCCC=S: barrier 22.1 ± 0.6 kcal/mol, reaction energy -6.2 ± 0.6 kcal/mol
- C=C=S.CN=C(C)C: barrier 43.8 ± 0.6 kcal/mol, reaction energy 19.5 ± 0.6 kcal/mol
- C=NC(=C)C.CC=S: barrier 49.0 ± 0.6 kcal/mol, reaction energy 19.7 ± 0.6 kcal/mol

C=C=CNNC
- C=C[CH-]/[NH+]=N/C: barrier 32.0 ± 0.4 kcal/mol, reaction energy -5.8 ± 0.4 kcal/mol
- C=CC=N.C=N: barrier 40.2 ± 0.6 kcal/mol, reaction energy -21.9 ± 0.4 kcal/mol
- C=C/C=N/NC: barrier 49.4 ± 0.4 kcal/mol, reaction energy -26.1 ± 0.4 kcal/mol
- C#CC=N.CN: barrier 57.3 ± 0.4 kcal/mol, reaction energy -3.1 ± 0.4 kcal/mol

CC(C=O)(CC#N)C1=C(N)C1
- C=C=NC1(N)C/C1=C(/C)C=O: barrier 44.6 ± 0.8 kcal/mol, reaction energy 17.9 ± 0.8 kcal/mol
- CC(=C=N)C(C)(C=O)CC#N: barrier 79.2 ± 0.8 kcal/mol, reaction energy -20.4 ± 0.8 kcal/mol
- C=C(CC#N)C1=C(N)C1.C=O: barrier 82.6 ± 0.8 kcal/mol, reaction energy 27.4 ± 0.8 kcal/mol
- C[C@]1(C=O)CC(=N)[C@]2(N)C=C21: barrier 89.9 ± 0.8 kcal/mol, reaction energy 21.7 ± 0.8 kcal/mol

[BH3-]N(C#[S+])CS
- BN(C=S)CS: barrier 11.1 ± 0.4 kcal/mol, reaction energy -36.5 ± 0.4 kcal/mol
- C=S.[BH3-]N=C=[SH+]: barrier 30.6 ± 0.4 kcal/mol, reaction energy 25.8 ± 0.4 kcal/mol
- C=S.[BH2-]=NC#[S+].[H][H]: barrier 31.2 ± 0.5 kcal/mol, reaction energy 11.8 ± 0.4 kcal/mol
- CS.[BH2-]=NC#[S+]: barrier 38.2 ± 0.4 kcal/mol, reaction energy -27.5 ± 0.4 kcal/mol
- [BH3-][N+]1=C(S)SC1: barrier 58.1 ± 0.5 kcal/mol, reaction energy -5.2 ± 0.4 kcal/mol

O=C1C(=S)O[C@]2(S)C[C@H]12
- OC1=CCC(=S)OC1=S: barrier 47.9 ± 0.6 kcal/mol, reaction energy -15.2 ± 0.6 kcal/mol
- O=C(C(O)=S)C1CC1=S: barrier 51.9 ± 0.7 kcal/mol, reaction energy 8.5 ± 0.6 kcal/mol
- O=C(S)C(=O)C1C=C1S: barrier 57.8 ± 0.7 kcal/mol, reaction energy 21.6 ± 0.7 kcal/mol
- O=C1CCC(=S)OC1=S: barrier 62.7 ± 0.6 kcal/mol, reaction energy -12.3 ± 0.6 kcal/mol
- CC1C(=O)C(=S)OC1=S: barrier 63.0 ± 0.6 kcal/mol, reaction energy -17.8 ± 0.6 kcal/mol
- OC1=C2CC2(S)OC1=S: barrier 79.0 ± 0.6 kcal/mol, reaction energy 35.7 ± 0.6 kcal/mol

CC1=NC(C)C(=C=O)C1
- C=C/N=C(/C)CC#CO: barrier 67.9 ± 0.6 kcal/mol, reaction energy 52.4 ± 0.6 kcal/mol
- CC1=NC(C)=C(C=O)C1: barrier 69.4 ± 0.6 kcal/mol, reaction energy -11.1 ± 0.6 kcal/mol
- CC1=CCC(C)=N1.[C-]#[O+]: barrier 70.0 ± 0.6 kcal/mol, reaction energy -4.6 ± 0.6 kcal/mol
- CC1=NC(C)C(C=O)=C1: barrier 75.3 ± 0.6 kcal/mol, reaction energy -7.7 ± 0.6 kcal/mol

CC(=C=O)C(C)(C)O
- CC#CO.CC(C)=O: barrier 47.0 ± 0.3 kcal/mol, reaction energy 40.3 ± 0.3 kcal/mol
- CC(C)=O.CC=C=O: barrier 60.5 ± 0.3 kcal/mol, reaction energy 11.3 ± 0.3 kcal/mol
- CC1C(=O)OC1(C)C: barrier 61.3 ± 0.3 kcal/mol, reaction energy -19.6 ± 0.3 kcal/mol
- CC(=O)/C(C)=C(\C)O: barrier 65.8 ± 0.4 kcal/mol, reaction energy -9.8 ± 0.3 kcal/mol
- C=C(C)O.CC#CO: barrier 66.7 ± 0.4 kcal/mol, reaction energy 51.3 ± 0.3 kcal/mol
- CC1=C(O)OC1(C)C: barrier 68.3 ± 0.5 kcal/mol, reaction energy 11.6 ± 0.3 kcal/mol
- C.CC(=O)C(C)=C=O: barrier 83.6 ± 0.4 kcal/mol, reaction energy 1.2 ± 0.3 kcal/mol